Calculated reactions (gas phase, no zero-point energy; relative to separate molecules; from a machine-learned potential, ±0.8 kcal/mol)

CPC(C)[OH:1].CSC1C[C:3]1=[CH2:2]>>CP[C@H](C)[O:1][CH2:2][C@@H:3]1C[C@@H]1SC
broken O1-H4; formed O1-C2, H4-C3
barrier 52.3 kcal/mol, ΔE -25.1 kcal/mol